Loss of hydrogen sulfide: 12 computed examples (electronic energies, gas phase; products apart; closed-shell steps only; from a machine-learned potential)

(reaction energy; kcal/mol)
CNCSC(C)S>>C=CSCNC.S  23 ± 1
OCN[C@H](S)[C@@H]1CCS1>>OC/N=C/C1CCS1.S  18 ± 1
CC(C)[C@H]1C[Si@@H](P)[C@@]1(O)S>>CC(C)[C@H]1C[Si@@H](P)C1=O.S  14 ± 1
C/N=C1\C(C)=NC1(C)S>>C=C1N=C(C)/C1=N\C.S  25 ± 1
N=C(S)C1=N[C@H](F)[C@@H]1Cl>>N#CC1=N[C@H](F)[C@@H]1Cl.S  15 ± 1
C/C=C/C[SiH2]S>>C/C=C/C=[SiH2].S  62 ± 1
CCC(F)C(C)(C)S>>C=C(C)C(F)CC.S  22 ± 1
CCC(=O)N(O)S>>CCC(=O)N=O.S  27 ± 2
OC(S)/C(S)=C/F>>O=C/C(S)=C/F.S  6 ± 1
CC[C@H]1C[C@]1(C)[C@H](N)S>>CC[C@H]1C[C@]1(C)C=N.S  15 ± 1
COC(S)C1CN=NC1>>COC=C1CN=NC1.S  22 ± 1
CNC/N=C(/CC(C)S)SN>>C/C=C/C(=N/CNC)SN.S  23 ± 1